Calculated reaction energies (gas phase, electronic energies; reactants and products apart; machine-learned potential, ±0.03 eV)

Reactant: BC.COC(=O)OCC(F)F
Product: CBOC(OC)OCC(F)F
Reaction energy: -1.44 eV

Reactant: BC.COC(=O)OCC(F)F
Product: CBOC.O=COCC(F)F
Reaction energy: -1.50 eV

Reactant: BC.COC(=O)OCC(F)F
Product: BOCC(F)F.COC(C)=O
Reaction energy: -1.32 eV

Reactant: BC.COC(=O)OCC(F)F
Product: C.CBOC(=O)OCC(F)F
Reaction energy: -2.18 eV

Reactant: BC.COC(=O)OCC(F)F
Product: CBOC(=O)OC.CC(F)F
Reaction energy: -2.21 eV

* * *

Reactant: BC.COC(=O)OCC(C)C
Product: CBOC.CC(C)COC=O
Reaction energy: -1.50 eV

Reactant: BC.COC(=O)OCC(C)C
Product: C.CBOC(=O)OCC(C)C
Reaction energy: -2.21 eV

Reactant: BC.COC(=O)OCC(C)C
Product: CBOC(=O)OC.CC(C)C
Reaction energy: -1.99 eV

Reactant: BC.COC(=O)OCC(C)C
Product: COC1(O)C[BH2-][O+]1CC(C)C
Reaction energy: 0.14 eV

* * *

Reactant: BC.COC(=O)OCc1ccco1
Product: CBOC(OC)OCc1ccco1
Reaction energy: -1.43 eV

Reactant: BC.COC(=O)OCc1ccco1
Product: BOCc1ccco1.COC(C)=O
Reaction energy: -1.26 eV